Addition, calculated (electronic energies, gas phase; relative to separate molecules; machine-learned potential)

barrier, reaction energy in kJ/mol
C=CO.CC[SiH2]Cl>>CC[Si@@H](Cl)[C@H](C)O  218 ± 2  -112 ± 2
C=C[SiH2]Cl.c1c[nH]cn1>>C[C@@H]([SiH2]Cl)[C@H]1C=NC=N1  190 ± 3  -40 ± 3
NC(=O)[SiH2]Cl.NN>>NNC(N)(O)[SiH2]Cl  163 ± 2  -3 ± 2
CC1(N)C=C1N.Oc1nnon1>>C[C@@]1(N)[C@H](N)[C@H]1Oc1nnon1  181 ± 4  -139 ± 4
C=CO.S[SiH2]Cl>>OCCS[SiH2]Cl  229 ± 2  -78 ± 2
O=C(O)[SiH2]Cl.c1cc[nH]c1>>O=C(OC1CC=CN1)[SiH2]Cl  121 ± 3  19 ± 3
C#[N+][O-].NC(=O)[SiH2]Cl>>C=NO[SiH](Cl)C(N)=O  78 ± 2  -256 ± 2
C/C(O)=C(\O)F.O=C1N2CC12S>>C[C@@](O)(C(=O)F)[C@@]1(O)N2C[C@]21S  31 ± 4  -148 ± 4
C=CC=C.FC(F)(F)[SiH2]Cl>>C=C[C@@H](C)[Si@@H](Cl)C(F)(F)F  197 ± 3  -128 ± 3
Cl[SiH2]C1CCC1.c1cc[nH]c1>>Cl[Si@@H](C1CCC1)[C@@H]1C=CCN1  160 ± 3  -11 ± 3